Calculated reactions, lowest barriers found (gas phase, electronic energies; products apart; from a machine-learned potential)

reaction, barrier, reaction energy (kcal/mol)
C=CC(C)C(=O)C=S >> C/C=C/CSC=C=O  34 ± 1  +1 ± 1
C=CC(C)C(=O)C=S >> C[C@H]1C(=O)C(=S)[C@@H]1C  61 ± 2  -4 ± 1
C=CC(C)C(=O)C=S >> C=CC(C)C(O)=C=S  67 ± 2  +16 ± 1
C=CC(C)C(=O)C=S >> C=C/C(C)=C(/O)C=S  69 ± 1  -7 ± 1
C=CC(C)C(=O)C=S >> C#C.C/C=C(/O)C=S  70 ± 1  +39 ± 1